Loss of hydrogen cyanide: 6 computed examples (gas phase, no zero-point energy; products apart; closed-shell steps only; ±0.03 eV)

(barrier, reaction energy; eV)
C=NC(C=O)C1=CS1 → C#N.O=C/C=C1/CS1: 1.32, -1.27
C#CC(C)(N=C)C(C)C → C#N.C=C=C(C)C(C)C: 1.82, 0.03
C=NCC(=C=C=NO)C(C)=O → C#N.C=C(C=C=NO)C(C)=O: 1.87, -0.32
C#CC(C#CCl)(CC)ON=C → C#CC(O)(C#CCl)CC.C#N: 2.46, -1.15
C=NOC(N)F → C#N.NC(O)F: 2.55, -1.19
C=N[SiH2]C(=C)OC → C#N.C=C([SiH3])OC: 3.26, 0.93